Calculated reaction energies (gas phase, electronic energies; closed-shell steps only; machine-learned potential, ±0.6 kcal/mol)

CO[CH2:4][O:3][N+](/[CH:1]=C\F)=[O:2]>>CO[CH2:4][O:2][N+](=[C:1]=CF)[OH:3]
broken C1–H5, O3–C4; formed O2–C4, O3–H5
reaction energy 30.6 kcal/mol